Calculated relative energies of isomers, kcal/mol (gas phase, no zero-point energy; best shapes found; machine-learned potential, ±0.7 kcal/mol)

isomer,energy
CCO[C@@H](CC)[C@]1(O)CS1,0
CCO/C(CC)=C(\O)CS,1
CCO/C(CS)=C(\O)CC,1

isomer,energy
CO[C@@H](O)[C@]12[C@H](C)[C@@]1(C)[C@@H]2[SiH3],0
CO[C@@H]([SiH3])[C@@]1(C)/C(=C/O)[C@@H]1C,2
C/C=C1/[C@H](O)[C@]1(C)[C@H]([SiH3])OC,5